Computed activation energies (gas phase, no zero-point energy; closed-shell steps only; from a machine-learned potential)

Reactant: OC([SiH3])NCC#CCl
Product: NCC#CCl.O=C[SiH3]
Barrier: 1.78 ± 0.03 eV

Reactant: OC([SiH3])NCC#CCl
Product: OC1NC/C(=C\Cl)[SiH2]1
Barrier: 2.33 ± 0.02 eV

Reactant: OC([SiH3])NCC#CCl
Product: O.[SiH2]=CNCC#CCl
Barrier: 2.55 ± 0.03 eV

---

Reactant: CC#CC(Cl)(C=N)[SiH2]OC
Product: C#N.CC=C=C(Cl)[SiH2]OC
Barrier: 1.80 ± 0.03 eV

Reactant: CC#CC(Cl)(C=N)[SiH2]OC
Product: CC#CC(=C=N)[SiH2]OC.Cl
Barrier: 2.75 ± 0.09 eV

Reactant: CC#CC(Cl)(C=N)[SiH2]OC
Product: CC#CC(Cl)=C=N.CO[SiH3]
Barrier: 3.15 ± 0.03 eV

Reactant: CC#CC(Cl)(C=N)[SiH2]OC
Product: C#N.CC#CC(Cl)[SiH2]OC
Barrier: 3.98 ± 0.03 eV

---

Reactant: CN/N=C(C)/C(C)=N\O
Product: C=C(NO)/C(C)=N/NC
Barrier: 2.87 ± 0.03 eV